Isomers, calculated energies in kJ/mol (electronic energies, gas phase; best shapes found; ±1.2 kJ/mol)

| isomer | energy |
|---|---|
| C=C/C(C=O)=C/C | 0 |
| C=C/C=C\CC=O | 9 |
| C=CC(C=C)=CO | 24 |
| C=CC(C=C)C=O | 31 |
| C=CC1(C=O)CC1 | 31 |
| O=C[C@@H]1[C@H]2CC[C@@H]12 | 59 |
| C=C[C@@H]1[C@@H]2CO[C@H]12 | 159 |